Calculated reactions, lowest barriers found (gas phase, no zero-point energy; reactants and products apart; from a machine-learned potential, ±3 kJ/mol)

Reactions of BO.COC(=O)CCC(=O)O

| product | barrier (kJ/mol) | reaction energy (kJ/mol) | kind |
|---|---|---|---|
| COC(=O)CCC(O)OBO | 71 | -142 | addition |
| CO[C@@H]1CC[C@@](O)(OBO)O1 | 88 | -109 |  |
| BOC(O)(O)CCC(=O)OC | 172 | 18 | addition |
| BOC(=O)CCC(=O)OC.O | 207 | 40 |  |
| COC1(OBO)CCC1(O)O | 282 | -30 |  |


Reactions of BO.C=CCC(=O)OC

| product | barrier (kJ/mol) | reaction energy (kJ/mol) | kind |
|---|---|---|---|
| C=CCC(OC)OBO | 67 | -152 | addition |
| COC(=O)C/C=C\BO.[H][H] | 173 | -2 |  |
| BOC(=O)CC=C.CO | 185 | 50 |  |
| CO[C@@]1(OBO)C[C@H]1C | 197 | -123 |  |
| BOC(C)CC(=O)OC | 205 | -79 | addition |
| BOCCCC(=O)OC | 233 | -67 | addition |
| C.C=CCC(=O)OBO | 265 | -214 |  |